Lowest calculated barriers found (gas phase, electronic energies; reactants and products apart; ±0.5 kcal/mol)

reaction, barrier, reaction energy (kcal/mol)
BO.C=CC(C)=O>>C/C=C(/C)OBO,9.5,-52.4
BO.C=CC(C)=O>>C=CC(C)OBO,11.3,-48.7
BO.C=CC(C)=O>>BOC/C=C(/C)O,29.1,-4.8
BO.C=CC(C)=O>>BOC(C)(O)C=C,37.4,-5.1
BO.C=CC(C)=O>>C/C(O)=C/CBO,39.2,-25.4
BO.C=CC(C)=O>>C=C(BO)C(C)=O.[H][H],42.3,0.0
CC(=O)/C=C\Br.O=[O+][O-]>>CC(=O)[C@H]1OOO[C@H]1Br,5.8,-52.8